Computed activation energies (electronic energies, gas phase; relative to separate molecules; closed-shell steps only; from a machine-learned potential)

reaction, barrier (kcal/mol)
ClC1=CCN=N1.NO[C]C1=CC1>>NO/C=C1\CC1n1nccc1Cl,3.5 ± 0.8
ClC1=CCN=N1.NO[C]C1=CC1>>NO[C][C@@H]1C[C@H]1n1nccc1Cl,18.0 ± 0.9
CNC(C)(/N=C/N)C(C)=O>>CNC(C)(NC=N)C(C)=O,48.9 ± 0.7
CNC(C)(/N=C/N)C(C)=O>>CN[C@@]1(C)N(C=N)[C@@]1(C)O,57.0 ± 0.7
CNC(C)(/N=C/N)C(C)=O>>C=N.CC(=O)/C(C)=N\CN,59.6 ± 0.7
C=C(C)[C@@H](C)[C@@H](S)CC>>CC[C@@H]1SC[C@@H](C)[C@H]1C,58.5 ± 2.1
C=C(C)[C@@H](C)[C@@H](S)CC>>C=C(C)CC.CCC=S,78.0 ± 0.6
N#C[C@@]1(N)C[C@@H]1Br>>Br.C=CC(=N)C#N,29.7 ± 0.5
N#C[C@@]1(N)C[C@@H]1Br>>N=C1CC1Br.[C-]#[NH+],70.6 ± 0.5
C=CC(N)(N)C(C)[SiH2]N>>C=CC(=N)C(C)[SiH2]N.N,57.3 ± 0.6
C=CC(N)(N)C(C)[SiH2]N>>C[C@@H]1N[SiH2][C@H](C)C1(N)N,66.2 ± 0.6
C=CC(N)(N)C(C)[SiH2]N>>C=CC(N)(N)[C-](C)[SiH2][NH3+],70.7 ± 0.6
C=CC(N)(N)C(C)[SiH2]N>>C=CC(=N)N.CC[SiH2]N,74.9 ± 2.1
C/C=C/C(=O)O.[CH2-][S+](C)C>>CC(/C=C(\[O-])O)C[S+](C)C,6.1 ± 0.7